Computed reactions, easiest found (gas phase, no zero-point energy; reactants and products apart; closed-shell steps only)

reactant: C[C@@H]1[C@H](C)[C@H]1C[SiH3]
product: CC/C(C)=C/C[SiH3]
barrier: 71.9 ± 2.1 kcal/mol
reaction energy: -8.4 ± 0.5 kcal/mol

reactant: C[C@@H]1[C@H](C)[C@H]1C[SiH3]
product: CC[C@@H](C)[C@@H]1C[SiH2]1
barrier: 72.0 ± 0.5 kcal/mol
reaction energy: 3.4 ± 0.5 kcal/mol

reactant: C[C@@H]1[C@H](C)[C@H]1C[SiH3]
product: C=CC(CC)C[SiH3]
barrier: 75.5 ± 2.1 kcal/mol
reaction energy: -3.9 ± 0.5 kcal/mol

reactant: C=C(C)P(C)Cl.N/C=C\C(=O)O
product: C=C(CC(N)CC(=O)O)P(C)Cl
barrier: 41.8 ± 0.8 kcal/mol
reaction energy: -10.5 ± 0.8 kcal/mol

reactant: C=C(C)P(C)Cl.N/C=C\C(=O)O
product: C[C@@H](C[C@H](C=N)C(=O)O)P(C)Cl
barrier: 45.9 ± 0.8 kcal/mol
reaction energy: -12.2 ± 0.8 kcal/mol

reactant: C=C(C)P(C)Cl.N/C=C\C(=O)O
product: CP(Cl)[C@@]1(C)COC(O)=C[C@H]1N
barrier: 48.7 ± 0.8 kcal/mol
reaction energy: 4.3 ± 0.8 kcal/mol

reactant: C=C(C)P(C)Cl.N/C=C\C(=O)O
product: CC(COC(=O)/C=C\N)P(C)Cl
barrier: 58.1 ± 0.8 kcal/mol
reaction energy: -13.3 ± 0.8 kcal/mol

reactant: C=C(C)P(C)Cl.N/C=C\C(=O)O
product: CP(Cl)[C@@](C)(O)C[C@@H](N)C=C=O
barrier: 94.7 ± 0.8 kcal/mol
reaction energy: 12.8 ± 0.8 kcal/mol

reactant: N#CC(=O)N1NN1.N=CCC(=N)F
product: N=C(F)CC(=N)N=C=C(O)N1NN1
barrier: 77.5 ± 0.9 kcal/mol
reaction energy: 15.2 ± 0.9 kcal/mol

reactant: CN(C)CO[P+](O)(O)[O][Al-]([Cl])([Cl])[Cl]
product: CCN(C)O[P+](O)(O)[O][Al-]([Cl])([Cl])[Cl]
barrier: 74.9 ± 1.0 kcal/mol
reaction energy: 28.2 ± 0.9 kcal/mol

reactant: C#CC1=NN(C)O1.ON1CNSC1
product: [CH-]=C(C1=NN(C)O1)[NH+]1CN(O)CS1
barrier: 31.5 ± 0.9 kcal/mol
reaction energy: 27.5 ± 0.9 kcal/mol

reactant: CC(N)(O)CCF
product: CC(=O)CCF.N
barrier: 39.5 ± 0.5 kcal/mol
reaction energy: 7.5 ± 0.5 kcal/mol

reactant: CC(N)(O)CCF
product: CC(=N)CCF.O
barrier: 53.4 ± 0.5 kcal/mol
reaction energy: 11.4 ± 0.5 kcal/mol

reactant: CC(N)(O)CCF
product: C/C(N)=C\CF.O
barrier: 55.3 ± 0.5 kcal/mol
reaction energy: 15.1 ± 0.5 kcal/mol

reactant: CC(N)(O)CCF
product: C=C(N)CCF.O
barrier: 59.2 ± 0.5 kcal/mol
reaction energy: 16.8 ± 0.5 kcal/mol

reactant: CC(N)(O)CCF
product: C=CC(C)(N)O.F
barrier: 63.3 ± 0.5 kcal/mol
reaction energy: 13.9 ± 0.5 kcal/mol

reactant: CC(N)(O)CCF
product: C/C(O)=C\CF.N
barrier: 66.2 ± 0.5 kcal/mol
reaction energy: 18.2 ± 0.5 kcal/mol

reactant: CC(N)(O)CCF
product: C.N=C(O)CCF
barrier: 96.8 ± 0.5 kcal/mol
reaction energy: 7.5 ± 0.5 kcal/mol